Isomers by computed energy, eV (gas phase, electronic energies; best shapes found; machine-learned potential)

NCC1(N)CC=NN1  0.00
NC[C@@]12C[C@@H](NN1)N2  1.33 ± 0.02
N=CC/C(CN)=[NH+]\[NH-]  1.48 ± 0.03
[NH-]NC1(CN)CC=[NH+]1  3.49 ± 0.09
[NH-]NC1CC(CN)=[NH+]1  3.62 ± 0.09

---

CCN(C=N)PC  0.00
CCNPCC=N  0.42 ± 0.02
CCN1PCC1N  0.50 ± 0.02
C/C=N/C(N)CP  0.68 ± 0.02

---

BC1=C(C)CCS1  0.00
CC1(C2BS2)CC1  0.23 ± 0.02
CC1(C2=[S+][BH2-]2)CC1  0.90 ± 0.02
BCCC(C)=C=S  1.16 ± 0.02
CC1(C2=[BH-][SH+]2)CC1  1.56 ± 0.02
CC1([BH2-]C#[S+])CC1  1.63 ± 0.02

---

CC(C)CC(O)(CF)CP  0.00
CCC[C@@H](F)[C@@H](CP)OC  0.48 ± 0.03
CCCC(CF)(CP)OC  0.52 ± 0.03

---

FCN1CCNC1  0.00
C=CN(CN)CF  0.22 ± 0.02
CC1NCN1CF  0.67 ± 0.02

---

C[C@@H]1C[C@]2(S)OC[C@@H]2O1  0.00
CC(C)OC1COC1=S  0.17 ± 0.03
CC(C)OC(=C=S)CO  0.62 ± 0.03
CC(C)OC1=C(S)OC1  1.00 ± 0.03